Calculated reactions (electronic energies, gas phase; relative to separate molecules; closed-shell steps only)

reactant: C/N=C/OC=S.CCOC1CP1
product: CCO[C@@H]1CP1[C@H](NC)OC=S
barrier: 315 ± 4 kJ/mol


reactant: C/C=C\C(C)(OC)[SiH2]P
product: C=O.CC/C=C(/C)[SiH2]P
barrier: 187 ± 3 kJ/mol

reactant: C/C=C\C(C)(OC)[SiH2]P
product: C=O.CC/C=C(\C)[SiH2]P
barrier: 200 ± 3 kJ/mol

reactant: C/C=C\C(C)(OC)[SiH2]P
product: CC[C@@H]1P[SiH2][C@@]1(C)OC
barrier: 307 ± 3 kJ/mol

reactant: C/C=C\C(C)(OC)[SiH2]P
product: CO[C@@]1(C)C[C@@H](C)P[SiH2]1
barrier: 310 ± 3 kJ/mol


reactant: C=C=CC(=O)OCC
product: C=C1C=C(OCC)O1
barrier: 196 ± 1 kJ/mol

reactant: C=C=CC(=O)OCC
product: C=CC=C=O.CC=O
barrier: 216 ± 2 kJ/mol

reactant: C=C=CC(=O)OCC
product: C#C/C=C(\O)OCC
barrier: 217 ± 2 kJ/mol

reactant: C=C=CC(=O)OCC
product: C=C.C=C=CC(=O)O
barrier: 225 ± 1 kJ/mol

reactant: C=C=CC(=O)OCC
product: CCOc1ccco1
barrier: 272 ± 1 kJ/mol

reactant: C=C=CC(=O)OCC
product: C#CC=C=O.CCO
barrier: 273 ± 2 kJ/mol

reactant: C=C=CC(=O)OCC
product: C=C=C=C(O)OCC
barrier: 284 ± 1 kJ/mol


reactant: O=C1CC(CCO)CO1
product: O=C1CC(CO)CCO1
barrier: 199 ± 2 kJ/mol

reactant: O=C1CC(CCO)CO1
product: OCCC1C=C(O)OC1
barrier: 334 ± 2 kJ/mol

reactant: O=C1CC(CCO)CO1
product: O=CCC(C=O)CCO
barrier: 343 ± 2 kJ/mol

reactant: O=C1CC(CCO)CO1
product: O=C1C[C@@H](CO)C[C@H]1O
barrier: 364 ± 2 kJ/mol

reactant: O=C1CC(CCO)CO1
product: C=C(O)OC/C=C/CO
barrier: 369 ± 2 kJ/mol

reactant: O=C1CC(CCO)CO1
product: C=C(CCO)CC(=O)O
barrier: 388 ± 2 kJ/mol

reactant: O=C1CC(CCO)CO1
product: C=O.CC1COC(=O)C1
barrier: 403 ± 2 kJ/mol